Easiest reactions found, calculated (electronic energies, gas phase; reactants and products apart; closed-shell steps only; machine-learned potential)

# CCC(C)(CO)N[SiH2]C
1. C.CCC1(C)CO[SiH2]N1; ΔE -16.7 ± 0.6 kcal/mol   barrier 43.2 ± 0.6 kcal/mol
2. CCC(C)(C)N[SiH](C)O; ΔE -46.8 ± 0.6 kcal/mol   barrier 77.9 ± 0.6 kcal/mol
3. C=C(CC)CO.C[SiH2]N; ΔE 18.7 ± 0.6 kcal/mol   barrier 78.5 ± 0.6 kcal/mol
4. CC/C(C)=C/O.C[SiH2]N; ΔE 14.4 ± 0.6 kcal/mol   barrier 80.7 ± 0.6 kcal/mol
5. C/C=C(/C)CO.C[SiH2]N; ΔE 18.0 ± 0.6 kcal/mol   barrier 81.6 ± 0.6 kcal/mol
6. C.CCC(C)(CO)N=[SiH2]; ΔE 47.5 ± 0.6 kcal/mol   barrier 83.8 ± 0.6 kcal/mol
7. C=O.CCC(C)N[SiH2]C; ΔE 21.4 ± 0.6 kcal/mol   barrier 92.1 ± 0.6 kcal/mol
8. C.CC/C(CO)=N\[SiH2]C; ΔE 13.8 ± 0.6 kcal/mol   barrier 102.8 ± 0.6 kcal/mol
9. C[SiH2]NCC(C)(C)CO; ΔE 1.9 ± 0.6 kcal/mol   barrier 110.0 ± 0.6 kcal/mol

# C=CCC(=C)C.NC/C(O)=C\S
1. C=C(C)C[C@H](C)[C@@](O)(C=S)CN; ΔE -22.3 ± 0.8 kcal/mol   barrier 20.3 ± 0.8 kcal/mol
2. C=CCC(C)(C)C(O)(C=S)CN; ΔE -18.7 ± 0.8 kcal/mol   barrier 25.6 ± 0.8 kcal/mol
3. C=CCC(C)CS/C=C(/O)CN; ΔE -21.6 ± 0.8 kcal/mol   barrier 52.8 ± 0.8 kcal/mol

# CC1=CC(O)C(O)=CN1
1. Cc1ccc(O)cn1.O; ΔE -13.6 ± 0.6 kcal/mol   barrier 62.9 ± 0.6 kcal/mol
2. CC1=NC[C@@]2(O)[C@@H](O)[C@@H]12; ΔE 17.4 ± 0.6 kcal/mol   barrier 66.8 ± 0.6 kcal/mol
3. CC1=C[C@H]2O[C@@]2(O)CN1; ΔE 14.1 ± 0.6 kcal/mol   barrier 70.5 ± 0.6 kcal/mol

# C=C1NCNO1.CC1=CC(O)O1
1. C[C@]1(CC2=NCNO2)C[C@@H](O)O1; ΔE -49.0 ± 0.8 kcal/mol   barrier 17.7 ± 0.9 kcal/mol
2. C[C@]1(CC2=NCNO2)C[C@H](O)O1; ΔE -45.2 ± 0.8 kcal/mol   barrier 21.0 ± 0.8 kcal/mol
3. C=C1O[C@H](O)[C@@H]1[C@]1(C)NCNO1; ΔE -33.5 ± 0.8 kcal/mol   barrier 37.0 ± 0.8 kcal/mol
4. C=C1NCN([C@H]2[C@H](C)O[C@H]2O)O1; ΔE -26.6 ± 0.8 kcal/mol   barrier 74.4 ± 0.9 kcal/mol

# C[C@H]1CO[C@]1(ON)SCN
1. C=N.C[C@H]1CO[C@@]1(S)ON; ΔE 22.9 ± 0.7 kcal/mol   barrier 42.4 ± 0.7 kcal/mol
2. C/C=C(\ON)SCN.C=O; ΔE 21.0 ± 0.7 kcal/mol   barrier 47.4 ± 0.7 kcal/mol
3. C=CC.NCSC(=O)ON; ΔE -9.1 ± 0.7 kcal/mol   barrier 52.7 ± 0.7 kcal/mol

# C=NC(=O)OC(=C)Cl
1. O=C=NCCC(=O)Cl; ΔE -34.6 ± 0.6 kcal/mol   barrier 20.9 ± 0.6 kcal/mol
2. C=C=O.C=NC(=O)Cl; ΔE 12.3 ± 0.6 kcal/mol   barrier 46.3 ± 0.6 kcal/mol
3. C=NC(=O)CC(=O)Cl; ΔE -17.7 ± 0.6 kcal/mol   barrier 46.8 ± 0.6 kcal/mol
4. C#CCl.C=NC(=O)O; ΔE 32.2 ± 0.6 kcal/mol   barrier 60.3 ± 0.6 kcal/mol

# N[C@](S)(Br)N1C[C@]12CN2
1. Br.NC(=S)N1CC12CN2; ΔE -2.6 ± 0.7 kcal/mol   barrier 6.0 ± 0.7 kcal/mol
2. NCC1=[N+](C(N)([S-])Br)C1; ΔE 12.0 ± 0.7 kcal/mol   barrier 25.4 ± 0.6 kcal/mol
3. Br.N=C(S)N1CC12CN2; ΔE 9.5 ± 0.7 kcal/mol   barrier 52.7 ± 0.7 kcal/mol
4. N=C(Br)N1CC12CN2.S; ΔE 16.3 ± 0.7 kcal/mol   barrier 53.6 ± 0.6 kcal/mol
5. NC(S)(Br)NCC1=CN1; ΔE 20.6 ± 0.6 kcal/mol   barrier 85.7 ± 0.7 kcal/mol

# C/C=N/C(C)(O)S
1. C/C=[NH+]/C(C)(O)[S-]; ΔE 15.0 ± 0.5 kcal/mol   barrier 27.6 ± 0.5 kcal/mol
2. C/C=N/C(C)=S.O; ΔE 6.9 ± 0.5 kcal/mol   barrier 40.8 ± 0.5 kcal/mol
3. C/C=N/C(C)=O.S; ΔE 3.2 ± 0.5 kcal/mol   barrier 42.1 ± 0.5 kcal/mol
4. CCN1SC1(C)O; ΔE 13.8 ± 0.5 kcal/mol   barrier 66.5 ± 2.1 kcal/mol

# C=NCCBr.O=C1C(F)=C1Cl
1. C=[N+](CCBr)C1(F)C([O-])=C1Cl; ΔE -2.1 ± 0.8 kcal/mol   barrier 3.8 ± 0.8 kcal/mol
2. C=NCC(Br)C(=O)/C(Cl)=C/F; ΔE -53.3 ± 0.8 kcal/mol   barrier 42.4 ± 0.8 kcal/mol
3. FC1=C(O/C=N\CCBr)C1Cl; ΔE -5.5 ± 0.8 kcal/mol   barrier 54.5 ± 0.8 kcal/mol
4. C=NC[C@H](Br)[C@]1(F)C(O)=C1Cl; ΔE -18.0 ± 0.8 kcal/mol   barrier 72.0 ± 0.8 kcal/mol

# CCCC(C)CCCO
1. C=CCC(C)CCC.O; ΔE 11.1 ± 0.4 kcal/mol   barrier 71.3 ± 0.4 kcal/mol
2. C.C=CC(C)CCCO; ΔE 19.8 ± 0.4 kcal/mol   barrier 95.7 ± 2.0 kcal/mol

# C[C@H](C[C@H](N)F)NO
1. CC(CC=N)NO.F; ΔE 16.8 ± 0.6 kcal/mol   barrier 43.5 ± 0.6 kcal/mol
2. CC(/C=C/N)NO.F; ΔE 17.6 ± 0.6 kcal/mol   barrier 46.1 ± 0.6 kcal/mol
3. CC(=N)CC(N)F.O; ΔE -28.2 ± 0.6 kcal/mol   barrier 64.3 ± 0.6 kcal/mol
4. C=CCC(N)F.NO; ΔE 23.1 ± 0.6 kcal/mol   barrier 77.6 ± 0.6 kcal/mol
5. C[C@H]([CH-][C@H]([NH3+])F)NO; ΔE 72.3 ± 0.6 kcal/mol   barrier 80.5 ± 0.6 kcal/mol
6. CN[C@@H](O)C[C@H](N)F; ΔE -30.0 ± 0.6 kcal/mol   barrier 88.2 ± 0.6 kcal/mol
7. C[C@@H](O)NC[C@H](N)F; ΔE -28.9 ± 0.6 kcal/mol   barrier 89.0 ± 0.6 kcal/mol
8. CCCC(N)F.N=O; ΔE 30.0 ± 0.6 kcal/mol   barrier 107.6 ± 0.6 kcal/mol

# C/C=C(\O)C1CN1
1. C=[NH+][CH-]/C(O)=C/C; ΔE 17.7 ± 0.5 kcal/mol   barrier 42.1 ± 0.5 kcal/mol
2. C=C/C(O)=C/CN; ΔE -13.0 ± 0.5 kcal/mol   barrier 80.9 ± 0.5 kcal/mol
3. C=C/C(O)=C/NC; ΔE -5.4 ± 0.5 kcal/mol   barrier 86.6 ± 0.5 kcal/mol
4. C1CN1.CC=C=O; ΔE 25.1 ± 0.5 kcal/mol   barrier 88.0 ± 0.5 kcal/mol